Lowest calculated barriers found (electronic energies, gas phase; relative to separate molecules; ±0.8 kcal/mol)

product, barrier, reaction energy (kcal/mol)

**NC#CC(N)F.NC1NN=CO1**
N=C=C([C@@H](N)F)[C@H]1NN[C@H](N)O1	26.1	-21.9